[R]C(CCCl)C(=O)O (loss of carbon dioxide): calculated barriers for 5 substituents R (electronic energies, gas phase; products apart; closed-shell steps only; lowest routes found; from a machine-learned potential, ±3 kJ/mol)

R = difluoromethyl: O=C(O)C(CCCl)C(F)F → FC(F)CCCCl.O=C=O

| R | barrier (kJ/mol) | reaction energy (kJ/mol) |
|---|---|---|
| allyl | 316 | -16 |
| acetyl | 306 | -30 |
| hydroxymethyl | 341 | -21 |
| difluoromethyl | 314 | -34 |
| bromo | 314 | -32 |